Lowest calculated barriers found (gas phase, no zero-point energy; products apart, ions in contact; closed-shell steps only; ±0.6 kcal/mol)

reactant: COCN=C=C[N+]#N
product: C=N/C=C/[N+]#N.C=O
reaction energy: 1 kcal/mol
barrier: 28 kcal/mol

reactant: COCN=C=C[N+]#N
product: C[OH+]CN=C=C=[N+]=[N-]
reaction energy: 36 kcal/mol
barrier: 52 kcal/mol

reactant: COCN=C=C[N+]#N
product: C=O.CN=C=C[N+]#N
reaction energy: 0 kcal/mol
barrier: 61 kcal/mol

reactant: COCN=C=C[N+]#N
product: COCNC#C[N+]#N
reaction energy: 21 kcal/mol
barrier: 99 kcal/mol

reactant: CC[C@@H]1C=NN[C@H]1F
product: CCc1cn[nH]c1.F
reaction energy: -9 kcal/mol
barrier: 38 kcal/mol

reactant: CC[C@@H]1C=NN[C@H]1F
product: CCC1C=NN=C1.F
reaction energy: 15 kcal/mol
barrier: 45 kcal/mol

reactant: CC[C@@H]1C=NN[C@H]1F
product: C=C.FC1C=CNN1
reaction energy: 38 kcal/mol
barrier: 68 kcal/mol

reactant: CC[C@@H]1C=NN[C@H]1F
product: CC[C@@H]1[C]NN[C@H]1F
reaction energy: 39 kcal/mol
barrier: 76 kcal/mol

reactant: CCC1(C(C)=N)NCC=C1O
product: CC[C@@]1(C(C)=N)N2CC[C@]21O
reaction energy: 29 kcal/mol
barrier: 75 kcal/mol

reactant: CCC1(C(C)=N)NCC=C1O
product: CCC1(C(C)=N)[NH2+]C=C[C-]1O
reaction energy: 54 kcal/mol
barrier: 81 kcal/mol

reactant: CCC1(C(C)=N)NCC=C1O
product: CC[C@@]1(C(C)=N)N2CC[C@@]21O
reaction energy: 34 kcal/mol
barrier: 96 kcal/mol